Computed reactions, easiest found (gas phase, electronic energies; closed-shell steps only; machine-learned potential, ±3 kJ/mol)

reaction, barrier, reaction energy (kJ/mol)
CC1SOCON1C#N -> CC(N=C=N)SOC=O | 171 | -202
CC1SOCON1C#N -> C=CSOCON=C=N | 197 | 89